Loss of water: 15 computed examples (gas phase, no zero-point energy; closed-shell steps only; ±2 kJ/mol)

(barrier; kJ/mol)
CCCC(O)(CC)C(=O)CC | CC/C=C(/CC)C(=O)CC.O | 308
CCC(C)/C(F)=C(/C)O | CC1=C(F)C(C)CC1.O | 460
C/C=C(\O)C(S)CBr | CC=C=C(S)CBr.O | 323
CCSCCC(C)CO | C=C(C)CCSCC.O | 306
CNC(=S)NCCO | C=CNC(=S)NC.O | 304
CC[C@@H](Br)[C@](N)(O)Br | CCC(Br)C(=N)Br.O | 261
O[C@@H]1CC[C@H](Cl)N(O)O1 | O.ON1OC=CCC1Cl | 315
CCC[C@@](C)(CC)[C@H](N)O | CCCC(C)(C=N)CC.O | 236
C=CC(O)C#CSC(C)(C)F | C=C=CC#CSC(C)(C)F.O | 325
COC1COC(CO)=C(C)C1 | C=C1CC(OC)COC1=C.O | 310
CSC(N)(O)CO | CS/C(N)=C\O.O | 262
OON1C(=C=CS)C1O | O.O=NC(O)C#CC=S | 58
NNCCCCCO | C=CCCCNN.O | 316
CN(O)C(C)(C)NS | C=NC(C)(C)NS.O | 273
C[C@@H]1[C@@H](S)C(=O)[C@]1(N)O | C[C@H]1C(=N)C(=O)[C@@H]1S.O | 254